Calculated start, saddle point and product (electronic energies, gas phase; from a machine-learned potential, ±0.5 kcal/mol)

O=C(O)CC1C[CH+]CCC1 → [OH+]=C1C[C@@H]2CCC[C@H](C2)O1 (ring closure (ring of 6))

Reactant (Å):
C -1.30 -0.95 -0.16
C -1.32 -1.45 1.30
C 0.09 -1.36 1.89
C 0.75 -0.12 1.42
C -0.01 0.96 0.95
C -0.10 -0.05 -0.37
C -0.04 0.84 -1.60
C 1.34 1.45 -1.76
O 2.24 1.27 -0.99
O 1.41 2.21 -2.85
H -2.22 -0.41 -0.39
H -1.24 -1.79 -0.85
H -2.00 -0.84 1.89
H -1.69 -2.47 1.37
H 0.06 -1.29 2.99
H 0.72 -2.22 1.66
H 1.83 -0.06 1.33
H -1.03 1.08 1.30
H 0.52 1.87 0.71
H 0.80 -0.69 -0.45
H -0.79 1.63 -1.57
H -0.25 0.23 -2.48
H 2.31 2.57 -2.92

Transition state (Å), 26.3 kcal/mol above it:
C -1.71 -0.82 -0.07
C -1.05 -1.43 1.23
C 0.47 -1.12 1.47
C 0.87 0.31 1.18
C -0.29 1.05 0.69
C -0.61 0.11 -0.51
C -0.17 0.86 -1.75
C 1.32 1.00 -1.45
O 1.87 0.61 -0.40
O 2.04 1.53 -2.41
H -2.66 -0.34 0.16
H -1.89 -1.60 -0.81
H -1.60 -1.06 2.10
H -1.17 -2.51 1.24
H 0.70 -1.27 2.53
H 1.13 -1.81 0.94
H 1.69 0.75 1.72
H -1.10 1.03 1.42
H -0.09 2.09 0.43
H 0.17 -0.64 -0.54
H -0.60 1.85 -1.93
H -0.25 0.28 -2.68
H 2.97 1.57 -2.15

Product (Å), at 25.2 kcal/mol:
C -1.75 -0.82 -0.06
C -1.01 -1.41 1.22
C 0.53 -1.09 1.38
C 0.91 0.38 1.07
C -0.33 1.07 0.66
C -0.67 0.13 -0.53
C -0.18 0.87 -1.76
C 1.30 0.97 -1.38
O 1.80 0.60 -0.27
O 2.10 1.38 -2.30
H -2.69 -0.36 0.22
H -1.94 -1.61 -0.78
H -1.51 -1.04 2.12
H -1.12 -2.49 1.24
H 0.80 -1.27 2.42
H 1.15 -1.77 0.79
H 1.61 0.84 1.76
H -1.08 1.03 1.44
H -0.19 2.11 0.38
H 0.10 -0.63 -0.56
H -0.57 1.87 -1.94
H -0.22 0.31 -2.69
H 3.02 1.38 -1.99

Bond lengths, start to saddle to product (Å; atoms in order): C4-O9 3.15, 1.90, 1.62


CP(C)C1C[CH+]CCC1 → C=CCCC[CH+]P(C)C (ring opening)

Reactant (Å):
C 1.27 0.14 -1.11
C 0.70 0.20 -2.51
C -0.63 -0.61 -2.54
C -1.38 -0.16 -1.36
C -1.02 -0.58 -0.06
C 0.21 0.54 -0.09
P 0.87 0.69 1.66
C 0.95 -1.03 2.25
C -0.56 1.33 2.58
H 2.11 0.83 -1.01
H 1.64 -0.86 -0.88
H 1.38 -0.22 -3.25
H 0.49 1.23 -2.79
H -1.18 -0.42 -3.46
H -0.40 -1.68 -2.46
H -2.08 0.66 -1.46
H -0.55 -1.55 0.03
H -1.71 -0.33 0.74
H -0.18 1.54 -0.30
H -0.02 -1.51 2.31
H 1.38 -1.01 3.26
H 1.63 -1.61 1.63
H -0.25 1.48 3.62
H -1.42 0.66 2.59
H -0.86 2.31 2.19

Transition state (Å), 6.2 kcal/mol above it:
C 1.27 0.13 -1.08
C 0.64 0.19 -2.47
C -0.65 -0.65 -2.51
C -1.53 -0.15 -1.42
C -1.43 -0.61 -0.15
C 0.41 0.72 -0.00
P 0.86 0.66 1.67
C 1.17 -1.04 2.19
C -0.51 1.31 2.66
H 2.19 0.73 -1.10
H 1.57 -0.89 -0.83
H 1.34 -0.18 -3.21
H 0.42 1.23 -2.73
H -1.13 -0.54 -3.48
H -0.41 -1.70 -2.35
H -2.16 0.71 -1.62
H -0.89 -1.52 0.07
H -2.06 -0.20 0.64
H -0.08 1.66 -0.26
H 0.24 -1.62 2.21
H 1.60 -1.03 3.19
H 1.89 -1.51 1.52
H -0.15 1.49 3.68
H -1.34 0.60 2.70
H -0.85 2.26 2.25

Product (Å), at -0.5 kcal/mol:
C 1.54 0.46 -1.15
C 0.59 0.23 -2.34
C -0.42 -0.90 -2.13
C -1.48 -0.62 -1.11
C -1.88 -1.49 -0.18
C 0.88 1.24 -0.06
P 0.56 0.72 1.46
C 0.81 -0.96 1.98
C -0.38 1.76 2.58
H 2.40 1.04 -1.49
H 1.92 -0.49 -0.79
H 1.22 -0.02 -3.20
H 0.08 1.16 -2.59
H -0.92 -1.06 -3.09
H 0.10 -1.83 -1.89
H -1.99 0.33 -1.19
H -1.43 -2.48 -0.10
H -2.70 -1.27 0.48
H 0.61 2.27 -0.26
H -0.15 -1.47 1.96
H 1.24 -0.98 2.98
H 1.49 -1.45 1.28
H 0.13 1.80 3.54
H -1.37 1.33 2.71
H -0.46 2.75 2.16

Bond lengths, start to saddle to product (Å; atoms in order): C5-C6 1.66, 2.27, 3.89